Loss of hydrogen cyanide, calculated reaction energy and barrier (electronic energies, gas phase; products apart; closed-shell steps only; machine-learned potential)

(reaction energy, barrier; kJ/mol)
- C=C=C1C(Cl)=CC1C=N → C#N.C=C=C1C=CC1Cl: 48 ± 3, 228 ± 3
- C=NC(C)=C=C(C)O → C#N.CC#CC(C)O: 28 ± 2, 205 ± 2
- CC(C)(C=N)C1=CCC1 → C#N.CC(C)=C1CCC1: 28 ± 3, 406 ± 9
- CC/C(=C\SC=N)CS → C#N.CCC(C=S)CS: 50 ± 3, 160 ± 3
- CC(C)(C=N)C1=CCC1 → C#N.CC(C)C1=CCC1: 42 ± 3, 428 ± 9
- C=CC(C)(CCC=O)N=C → C#N.C/C=C(\C)CCC=O: -1 ± 3, 181 ± 3